Computed reactions, easiest found (electronic energies, gas phase; products apart; ±0.6 kcal/mol)

Start: CCC(C)(N)OC#N

| product | barrier (kcal/mol) | reaction energy (kcal/mol) |
|---|---|---|
| CCC(C)=N.N=C=O | 6.1 | -3.5 |